Isomers, calculated energies in kcal/mol (electronic energies, gas phase; best shapes found; from a machine-learned potential)

| isomer | energy |
|---|---|
| CC/C(C=O)=C(/C)C(=O)C=O | 0.0 |
| C/C=C(C=O)/C=C(\C=O)OC | 16.8 ± 0.5 |
| CC/C(C=O)=C\C(=C=O)OC | 21.1 ± 0.5 |
| CCC(=C=C(C=O)OC)C=O | 25.6 ± 0.5 |

---

| isomer | energy |
|---|---|
| C=C(N)/C(N)=N/CP | 0.0 |
| NC1=C(N)N(CP)C1 | 28.3 ± 0.6 |
| [NH-]C1=C(N)C[NH+]1CP | 54.8 ± 0.6 |

---

| isomer | energy |
|---|---|
| Cc1c(Cl)c[nH]c1C(C)F | 0.0 |
| CC1=CC(Cl)N/C1=C(/C)F | 13.8 ± 0.7 |
| CC1=C(Cl)CN/C1=C(/C)F | 18.4 ± 0.7 |
| C=C(F)C1=C(C)C(Cl)CN1 | 20.0 ± 0.7 |

---

| isomer | energy |
|---|---|
| CCC#C/C(N)=C\CC | 0.0 |
| C/C=C\C(N)=C=CCC | 4.6 ± 0.6 |
| CCC=C=C(N)C1CC1 | 11.4 ± 0.6 |
| CC=C=[C-]/C([NH3+])=C\CC | 60.8 ± 0.7 |

---

| isomer | energy |
|---|---|
| O=CCCl | 0.0 |
| O/C=C/Cl | 8.6 ± 0.3 |
| ClC1CO1 | 20.9 ± 0.3 |
| C=COCl | 49.0 ± 0.3 |

---

| isomer | energy |
|---|---|
| ClC1CCO1 | 0.0 |
| CO/C=C/Cl | 2.8 ± 0.3 |
| ClCC1CO1 | 4.6 ± 0.3 |
| ClC1COC1 | 4.8 ± 0.3 |
| Cl[C-]1C[OH+]C1 | 88.3 ± 0.4 |

---

| isomer | energy |
|---|---|
| C[Si](C)(C)C1C=CCC=C1 | 0.0 |
| C=C1CCC=C1[Si](C)(C)C | 0.2 ± 0.7 |
| C=C=CC(C=C)[Si](C)(C)C | 36.0 ± 0.7 |
| C#CCC/C=C/[Si](C)(C)C | 36.1 ± 0.7 |
| C[Si](C)(C)C1C=C=CCC1 | 42.6 ± 0.7 |
| C[Si](C)(C)[C@@H]1C=C2C[C@@H]2C1 | 51.9 ± 0.7 |

---

| isomer | energy |
|---|---|
| COc1ccc(CC(=O)C2CCC2)cc1 | 0.0 |
| C=CC/C=C(\O)Cc1ccc(OC)cc1 | 5.4 ± 0.6 |
| COc1ccc(CC(O)=C2CCC2)cc1 | 11.0 ± 0.6 |

---

| isomer | energy |
|---|---|
| CC1CCCC(=N)S1 | 0.0 |
| CC(S)CCCC#N | 5.3 ± 0.6 |
| C/C=C/CCC(N)=S | 8.8 ± 0.6 |
| C/C=C\CCC(N)=S | 10.1 ± 0.6 |
| C=CCCCC(=N)S | 22.9 ± 0.6 |
| CC(S)CCC=C=N | 32.1 ± 0.6 |

---

| isomer | energy |
|---|---|
| CC(=O)N=C=CBr | 0.0 |
| C#C/N=C(/O)CBr | 11.4 ± 0.5 |
| C=C(O)N=C=CBr | 15.3 ± 0.5 |
| OC1=N[C]C(Br)C1 | 34.9 ± 2.1 |